Addition, calculated (electronic energies, gas phase; relative to separate molecules; closed-shell steps only; from a machine-learned potential)

barrier, reaction energy in kcal/mol
C=P.CC#N | C=PC(C)=N | 40.8 ± 0.4 | -7.5 ± 0.3
N#CC[SiH3].[SiH4] | [SiH3]C/C=N/[SiH3] | 51.7 ± 0.4 | -19.5 ± 0.4
C=CC(=C)C.CC#N | C=C=NCC(C)C=C | 54.1 ± 0.6 | +14.7 ± 0.6
C=C/C=C\OC.N#CCCF | C=CC(COC)N=C=CCF | 51.0 ± 0.8 | +12.2 ± 0.8
C=CN(C)C.CN(C)CC#N | CC(N=C=CN(C)C)N(C)C | 36.5 ± 0.8 | +9.8 ± 0.8
C#CCC#N.O | C#CCC(=N)O | 55.7 ± 0.4 | -13.3 ± 0.4
CC(=O)OCC#N.O | CC(=O)OCC(=N)O | 53.6 ± 0.6 | -13.4 ± 0.6
BO.N#CCC1CCC1 | N=C(BO)CC1CCC1 | 42.2 ± 0.6 | -11.0 ± 0.6
CC(=N)C(C)C.CC(Br)C=O | C/C(Br)=C\OC(C)(N)C(C)C | 25.5 ± 0.8 | -5.3 ± 0.8
C=CO.N#CCC1CC1 | N=C(CC=O)CC1CC1 | 25.9 ± 0.6 | -12.8 ± 0.6
N#CCc1ccccc1.O=CO | N=C(Cc1ccccc1)OC=O | 22.3 ± 0.8 | -1.3 ± 0.8
C=CO.COCC#N | COC=C=NC(C)O | 40.2 ± 0.6 | +5.9 ± 0.6
N#CCOc1ccccc1.S | N#CCO[C@H]1C=C[C@H](S)C=C1 | 58.1 ± 0.9 | +16.6 ± 0.8
C=CCCC#N.C=CO | C=COCCCCC#N | 54.8 ± 0.6 | -16.3 ± 0.6
BO.N#CC[N+](=O)[O-] | N#CC[NH+]([O-])OBO | 28.7 ± 0.6 | -34.9 ± 0.6